Computed reactant, transition state and product (gas phase, no zero-point energy; ±1.3 kJ/mol)

C=CC(=C=CO)CC → CCC1=CC/C1=C\O (ring closure (ring of 4))

Start (Å)
C 1.933 1.028 1.191
C 0.996 1.215 0.258
C 0.229 0.146 -0.412
C 0.603 -1.117 -0.369
C 1.016 -2.358 -0.357
O 0.688 -3.309 0.579
C -1.019 0.576 -1.147
C -2.098 1.086 -0.197
H 2.188 0.034 1.534
H 2.465 1.863 1.620
H 0.753 2.226 -0.053
H 1.675 -2.760 -1.114
H 0.101 -2.904 1.222
H -1.397 -0.263 -1.729
H -0.750 1.366 -1.852
H -2.974 1.420 -0.750
H -1.737 1.923 0.400
H -2.407 0.297 0.488

Saddle point (Å), 145 kJ/mol above the start
C 1.560 0.680 1.321
C 0.947 1.323 0.221
C 0.157 0.370 -0.413
C 0.690 -0.825 0.052
C 1.133 -2.041 -0.208
O 1.616 -2.930 0.719
C -1.050 0.565 -1.279
C -2.304 0.871 -0.463
H 0.929 0.228 2.071
H 2.562 0.934 1.657
H 1.167 2.326 -0.122
H 1.190 -2.441 -1.211
H 1.584 -2.500 1.578
H -1.210 -0.325 -1.889
H -0.849 1.392 -1.962
H -3.168 1.014 -1.110
H -2.165 1.775 0.128
H -2.523 0.053 0.223

Product (Å), -34 kJ/mol from the start
C 1.605 0.496 1.234
C 1.018 1.533 0.282
C 0.246 0.642 -0.378
C 0.712 -0.477 0.454
C 0.481 -1.787 0.510
O 1.063 -2.653 1.392
C -0.730 0.717 -1.498
C -2.147 0.354 -1.057
H 1.344 0.624 2.286
H 2.677 0.322 1.138
H 1.174 2.597 0.184
H -0.202 -2.290 -0.157
H 1.662 -2.156 1.954
H -0.412 0.037 -2.292
H -0.712 1.724 -1.915
H -2.836 0.387 -1.898
H -2.502 1.047 -0.296
H -2.178 -0.648 -0.631

Bond lengths, start to saddle to product (Å; atoms in order): C1-C4 2.97, 2.15, 1.53